Computed activation energies (gas phase, no zero-point energy; relative to separate molecules; closed-shell steps only; from a machine-learned potential, ±0.7 kcal/mol)

CC/C(=C(\CF)[CH3:3])[CH2:1][SH:2] → CCC(C(CF)=[CH2:3])=[CH2:1].[SH2:2] (loss of hydrogen sulfide): broken C1–S2, C3–H4; formed S2–H4; Ea = 56.6 kcal/mol

C/C(=C(\CS)[CH2:1]C)[CH2:2][F:3] → CC(/C(CS)=[CH:1]/C)=[CH2:2].[FH:3] (loss of hydrogen fluoride): broken C1–H4, C2–F3; formed F3–H4; Ea = 61.7 kcal/mol

OC[C@H:3]1CCC([SiH3])=C[C@@H:2]1[NH2:1] → OC[C:3]1=[CH:2]C=C([SiH3])CC1.[NH3:1] (loss of ammonia): broken N1–C2, C3–H4; formed N1–H4; Ea = 70.3 kcal/mol

N[C@H]1C=C([SiH3])CC[C@@H:1]1[CH2:2][OH:3] → NC1C=C([SiH3])CC[C:1]1=[CH2:2].[OH2:3] (loss of water): broken C1–H4, C2–O3; formed O3–H4; Ea = 74.1 kcal/mol

OC[C@H]1CCC([SiH3])=[CH:2][C@@H]1[NH2:1] → OC[C@H]1CCC([SiH3])=[C-:2][C@@H]1[NH3+:1] ([1,3] hydrogen shift): broken C2–H3; formed N1–H3; Ea = 75.2 kcal/mol

OC[C@H]1CC[C:3]([SiH3])=[CH:2][C@@H]1[NH2:1] → OC[C@H]1CC[C@@H:3]([SiH3])[C@H:2]2[C@@H]1[NH:1]2 (rearrangement): broken N1–H4; formed N1–C2, C3–H4; Ea = 81.9 kcal/mol

N[C@H]1C=C([SiH3])CC[C@@H:1]1[CH2:2][OH:3] → NC1C=C([SiH3])CC[CH2:1]1.[CH2:2]=[O:3] (loss of formaldehyde): broken C1–C2, O3–H4; formed C1–H4; Ea = 96.5 kcal/mol

C=CC[C:1]#C[S:2][CH:3](CO)[NH:4]C → C/[N:4]=[CH:3]/CO.C=CC[CH:1]=C=[S:2] (fragmentation): broken S2–C3, N4–H5; formed C1–H5; Ea = 24.3 kcal/mol

C=C[CH2:1][C:2]#CSC(CO)NC → C=C/[CH:1]=[CH:2]\[C]SC(CO)NC ([1,2] hydrogen shift): broken C1–H3; formed C2–H3; Ea = 62.6 kcal/mol

CC[CH:3](C#[N:4])[N:2](C)C=[CH2:1] → CC[CH:3]=C=[N:4][CH2:1]/C=[N:2]\C ([3,3] sigmatropic shift): broken N2–C3; formed C1–N4; Ea = 53.4 kcal/mol

C[N:2](C=[CH2:1])[CH:3](C#N)[CH2:4]C → C/[CH:4]=[CH:3]\C#N.C/[N:2]=C\[CH3:1] (fragmentation): broken N2–C3, C4–H5; formed C1–H5; Ea = 58.2 kcal/mol

C[N:2](C=[CH2:1])[CH:3](C#N)[CH2:4]C → C/[CH:4]=[CH:3]/C#N.C/[N:2]=C\[CH3:1] (fragmentation): broken N2–C3, C4–H5; formed C1–H5; Ea = 59.1 kcal/mol

C=C[N:1](C)[CH:2](C#N)[CH2:3][CH3:4] → C=C[NH+:1](C)[CH-:2]C#N.[CH2:3]=[CH2:4] (loss of ethylene): broken C2–C3, C4–H5; formed N1–H5; Ea = 76.8 kcal/mol

C=[CH:1][N:2](C)[CH:3](C#[N:4])CC → C=[C:1]=[N:2]C.CC[CH:3]=C=[NH:4] (fragmentation): broken C1–H5, N2–C3; formed N4–H5; Ea = 81.1 kcal/mol

CN(C(C#N)[CH2:3]C)[CH:2]=[CH2:1] → CN1[C@@H](C#N)[C@H:3](C)[CH2:1][CH2:2]1 (rearrangement): broken C3–H4; formed C1–C3, C2–H4; Ea = 111.0 kcal/mol

C=N[C:1]1([O:2]C#[C:3]Cl)[CH2:4][SiH2:5]1 → C=N[C:1](=[CH2:4])[SiH2:5][C:3](Cl)=C=[O:2] (rearrangement): broken C1–O2, C4–Si5; formed C3–Si5; Ea = 22.2 kcal/mol

Cl[C:4]#C[O:3][C:2]1(N=[CH2:1])C[SiH2]1 → Cl[C:4](=C=[O:3])[CH2:1]/N=[C:2]1\C[SiH2]1 ([3,3] sigmatropic shift): broken C2–O3; formed C1–C4; Ea = 23.9 kcal/mol

C=N[C:1]1([O:2]C#[C:3]Cl)[SiH2][CH2:4]1 → C=N[C:1]1=[CH:4][SiH2]1.Cl[CH:3]=C=[O:2] (fragmentation): broken C1–O2, C4–H5; formed C3–H5; Ea = 34.5 kcal/mol

C[C:1]1=[CH:2]SC1O.C[C:3]1=C(O)[NH:4]1 → C[C@@H:1]1[C@H](O)S[C@H:2]1[C@:3]1(C)C(O)=[N:4]1 (addition): broken N4–H5; formed C1–H5, C2–C3; Ea = 8.2 kcal/mol